Addition, calculated (gas phase, no zero-point energy; relative to separate molecules; closed-shell steps only)

barrier, reaction energy in kcal/mol
- COC(=O)/C=C\Cl.N → COC(N)(O)/C=C\Cl: 43 ± 1, 6 ± 1
- CNC.COC(=O)/C=C/C#N → COC(=O)C(CC#N)N(C)C: 35 ± 1, -19 ± 1
- COC(=O)/C=C\CC(C)=O.P → COC(=O)CC(P)CC(C)=O: 49 ± 1, -23 ± 1
- C=CC(=O)OC.CO → C=CC(O)(OC)OC: 41 ± 1, 3 ± 1
- CC(=O)O.COC(=O)/C=C/C(F)F → COC(=O)C(C=C(F)F)C(C)(O)O: 51 ± 1, 3 ± 1
- COC(=O)/C=C/F.S → COC(=O)C(S)CF: 55 ± 2, -17 ± 1
- C#C/C=C\C(=O)OC.Cl → C=C=CC(Cl)C(=O)OC: 37 ± 1, -15 ± 1
- FC1=NCCN1.S/C=N/CCCl → FC1(C(S)/N=C/CCl)NCCN1: 37 ± 1, -15 ± 1
- COC(=O)/C=C/CC(=O)O.O → COC(=O)C(O)CCC(=O)O: 63 ± 1, -14 ± 1
- COC(=O)/C=C/C1CO1.CP(C)C → CO/C(O)=C/[C@@H](CP(C)C)[C@H]1CO1: 60 ± 1, 5 ± 1
- C/C=C/C(=O)OC.C1=CCC=C1 → CC=C=C(OC)OC1CC=CC1: 67 ± 1, 33 ± 1
- C#N.COC(=O)/C=C/c1ccc(Cl)cc1 → COC(=O)/C=C/[C@H]1C=C[C@](Cl)(C#N)C=C1: 62 ± 1, 16 ± 1
- COC(=O)/C=C/SC.NN → COC(=O)CC(NN)SC: 39 ± 1, -20 ± 1
- C=P.COC(=O)/C=C/C1CC1 → C=PC(CC(=O)OC)C1CC1: 27 ± 1, -25 ± 1
- COC(=O)/C=C/C(C)=O.[SiH4] → COC(=O)C/C=C(\C)O[SiH3]: 57 ± 1, -39 ± 1